Isomers, calculated energies in kJ/mol (gas phase, electronic energies; best shapes found; ±2 kJ/mol)

| isomer | energy |
|---|---|
| CC(=O)/C=C\C=S | 0 |
| C/C(C=O)=C/C=S | 8 |
| CC(=O)C1C=CS1 | 17 |
| CC1(C=O)C=CS1 | 26 |
| C[C@]12O[C@H]1[C@@H]2C=S | 245 |